Lowest calculated barriers found (electronic energies, gas phase; reactants and products apart; closed-shell steps only; from a machine-learned potential)

From C/C=C(/CN)SC(C)NS

| product | barrier (kcal/mol) | reaction energy (kcal/mol) |
|---|---|---|
| C/C=C(\S)CN.C/C=[NH+]\[S-] | 27.9 ± 0.7 | 18.0 ± 0.7 |
| C/C=C(\S)CN.C/C=N\S | 45.5 ± 0.7 | 15.4 ± 0.7 |
| C/C=C(\S)CN.C/C=N/S | 48.2 ± 0.7 | 15.0 ± 0.7 |
| C=CC(=C)SC(C)NS.N | 75.2 ± 0.7 | 17.7 ± 0.7 |


From C[B-]#[O+].[C-]#[O+]

| product | barrier (kcal/mol) | reaction energy (kcal/mol) |
|---|---|---|
| B=O.C=C=O | 78.9 ± 0.4 | 35.8 ± 0.3 |
| C[C]O[B-]#[O+] | 88.8 ± 0.4 | 54.4 ± 0.3 |
| [O+]#[B-]C[C]O | 112.4 ± 0.4 | 54.5 ± 0.3 |